Computed reactions, easiest found (gas phase, no zero-point energy; reactants and products apart; closed-shell steps only; from a machine-learned potential)

C=CC(S)S/C=C\CC
* CCC(C=S)C/C=C/S, barrier 23.8 ± 0.6 kcal/mol; energy change -3.3 ± 0.6 kcal/mol  ([3,3] sigmatropic shift)
* CCC(C=S)C/C=C\S, barrier 24.5 ± 0.6 kcal/mol; energy change -3.3 ± 0.6 kcal/mol  ([3,3] sigmatropic shift)
* C=CC=S.CCCC=S, barrier 32.3 ± 0.6 kcal/mol; energy change 16.3 ± 0.6 kcal/mol
* C=CC=S.CC/C=C\S, barrier 41.8 ± 0.6 kcal/mol; energy change 16.8 ± 0.6 kcal/mol
* C/C=C/S.CCC=C=S, barrier 44.1 ± 0.6 kcal/mol; energy change 19.9 ± 0.6 kcal/mol
* C=C=CS.CCCC=S, barrier 58.4 ± 0.6 kcal/mol; energy change 33.2 ± 0.6 kcal/mol
* CCC1CC=C(S)SC1, barrier 62.5 ± 0.6 kcal/mol; energy change -26.0 ± 0.6 kcal/mol

* * *

CNC=N.O=CC1=CC1=O
* C[NH+](C=N)C1C([O-])=C1C=O, barrier 9.8 ± 0.7 kcal/mol; energy change 0.4 ± 0.7 kcal/mol  (addition)
* N=CNCCC(=C=O)C=O, barrier 43.2 ± 0.7 kcal/mol; energy change -60.9 ± 0.7 kcal/mol
* CNC(=N)C1(C=O)C=C1O, barrier 62.7 ± 0.7 kcal/mol; energy change -20.1 ± 0.7 kcal/mol  (addition)

* * *

C=C(BO)CC.O=C=C1C=NO1
* C=C(CC)B(O)[O+]1N=C/C1=C\[O-], barrier 5.9 ± 0.9 kcal/mol; energy change -27.1 ± 0.8 kcal/mol  (addition)

* * *

C=CCS/C=C/c1ccc(C#N)cc1
* C=CCC(C=S)c1ccc(C#N)cc1, barrier 26.2 ± 1.0 kcal/mol; energy change 3.2 ± 1.0 kcal/mol  ([3,3] sigmatropic shift)

* * *

CCC[C@@H]1[C@H](N)OC[C@@]1(C)S
* CCC[C@H](C=N)[C@](C)(S)CO, barrier 55.4 ± 0.8 kcal/mol; energy change 8.8 ± 0.8 kcal/mol
* CCC[C@@H](C(C)=S)[C@H](N)OC, barrier 73.0 ± 0.8 kcal/mol; energy change 14.6 ± 0.8 kcal/mol

* * *

C=CC(C=C)S/C=C/[Si](C)(C)C
* C=C/C=C\CC(C=S)[Si](C)(C)C, barrier 29.9 ± 0.8 kcal/mol; energy change -6.5 ± 0.8 kcal/mol  ([3,3] sigmatropic shift)

* * *

CC=C=C(C#N)N=O
* C=C/C=C(\C#N)N=O, barrier 66.2 ± 0.6 kcal/mol; energy change -17.0 ± 0.6 kcal/mol  ([1,3] hydrogen shift)

* * *

C=CSC(C=C)SC
* CS/C=C/CCC=S, barrier 28.4 ± 0.6 kcal/mol; energy change -4.9 ± 0.6 kcal/mol  ([3,3] sigmatropic shift)
* C=CS/C=C/C.C=S, barrier 41.6 ± 0.6 kcal/mol; energy change 24.6 ± 0.6 kcal/mol
* C/C=C/SC.C=C=S, barrier 43.6 ± 0.6 kcal/mol; energy change 18.3 ± 0.6 kcal/mol

* * *

CP(C)CC(=O)Oc1ccccc1
* C.C=PCC(=O)Oc1ccccc1, barrier 80.9 ± 2.2 kcal/mol; energy change 27.4 ± 0.9 kcal/mol  (loss of methane)

* * *

NC1CP(O)CCO1
* C=C.NC(O)CP=O, barrier 46.1 ± 0.6 kcal/mol; energy change 32.3 ± 0.6 kcal/mol  (loss of ethylene)
* N=CCP(O)CCO, barrier 53.3 ± 0.6 kcal/mol; energy change 8.0 ± 0.6 kcal/mol
* N/C=C/P(O)CCO, barrier 60.5 ± 0.6 kcal/mol; energy change 11.5 ± 0.6 kcal/mol
* N.OP1C=COCC1, barrier 64.9 ± 0.6 kcal/mol; energy change 13.9 ± 0.6 kcal/mol  (loss of ammonia)
* C=P1(O)CCOC1N, barrier 70.3 ± 0.6 kcal/mol; energy change 24.4 ± 0.6 kcal/mol  ([1,2] shift of a group)
* C=CP(O)CC(N)O, barrier 73.4 ± 0.6 kcal/mol; energy change 10.9 ± 0.6 kcal/mol
* CCOC(N)CP=O, barrier 74.8 ± 0.6 kcal/mol; energy change 15.9 ± 0.6 kcal/mol
* CC(N)OCCP=O, barrier 75.0 ± 0.6 kcal/mol; energy change 15.3 ± 0.6 kcal/mol
* CCP(O)CC(N)=O, barrier 86.7 ± 2.1 kcal/mol; energy change -20.6 ± 0.6 kcal/mol

* * *

CN1OC(=O)CC/C1=C/O
* C/N=C(\C=O)CCC(=O)O, barrier 27.8 ± 0.7 kcal/mol; energy change -40.8 ± 0.7 kcal/mol
* C/N=C1/CCC(=O)OC1O, barrier 28.2 ± 0.7 kcal/mol; energy change -41.4 ± 0.7 kcal/mol  ([3,3] sigmatropic shift)

* * *

C=C[C@@H]([SiH3])S/C=C\[C@@H]1CO1
* [SiH3]/C=C\C[C@@H](C=S)[C@@H]1CO1, barrier 33.1 ± 0.7 kcal/mol; energy change -0.6 ± 0.7 kcal/mol  ([3,3] sigmatropic shift)
* C=CC=[SiH2].S=CCC1CO1, barrier 52.9 ± 0.7 kcal/mol; energy change 37.7 ± 0.7 kcal/mol
* C[C@H]1[SiH2][C@H]1S/C=C\[C@@H]1CO1, barrier 55.1 ± 0.7 kcal/mol; energy change 8.7 ± 0.7 kcal/mol
* C=C=C[SiH3].S=CCC1CO1, barrier 56.8 ± 0.7 kcal/mol; energy change 30.8 ± 0.7 kcal/mol